Loss of water, calculated (gas phase, no zero-point energy; products apart; closed-shell steps only; from a machine-learned potential, ±0.6 kcal/mol)

reaction energy, barrier in kcal/mol
CC1CC(ON)=C([SiH3])N1O>>CC1=NC([SiH3])=C(ON)C1.O  -28  44
CCN(CBr)C(C)O>>C=CN(CC)CBr.O  +16  61
O=C1NC(O)/C1=C\Cl>>O.O=C1N=C/C1=C\Cl  +27  62
N[C@@](O)(F)[C@@H]1CO1>>N=C(F)C1CO1.O  +17  63
COCC(O)C#CN>>COCC=C=C=N.O  +15  66
CCO[C@@H](O)C[C@@H](C)C#N>>CCO/C=C/C(C)C#N.O  +20  70